Computed reactions, easiest found (electronic energies, gas phase; reactants and products apart; machine-learned potential, ±0.02 eV)

product, barrier, reaction energy (eV)

CC=C(Cl)Cl.SNC1N2CN12
CC(SNC1N2CN12)C(Cl)Cl	1.62	-1.04  (addition)

---

CC/C(S)=C\Br.C[C@]1(F)C2=C[C@@H]21
CC[C@]1(S)[C@H](Br)[C@]12C=C[C@@]2(C)F	0.03	-2.98

---

F[C@H]1CC[C@@H](Br)O1
Br.FC1CC=CO1	1.90	0.88  (loss of hydrogen bromide)
BrC1CC=CO1.F	2.56	0.82  (loss of hydrogen fluoride)
O=CCCC(F)Br	3.07	0.34
F[C@H]1C[C@@H](CBr)O1	3.71	0.77
OC(F)C/C=C/Br	3.87	0.49
F[C@@H]1CO[C@H](Br)C1	3.98	0.34

---

C=C(C)C(Br)=C=CC
C/C=C1/CC(C)=C1Br	1.52	-0.32  (ring closure (ring of 4))
C=CC1=C(Br)C1(C)C	2.62	0.79
C=C/C=C(/Br)C(=C)C	3.13	-0.50  ([1,3] hydrogen shift)
C#CC.CCC#CBr	3.53	2.05
C=C(Br)C(C)=C=CC	4.19	0.01